Isomers, calculated energies in kcal/mol (gas phase, electronic energies; best shapes found; ±0.6 kcal/mol)

CCN(C)C(=O)C=C=O  0.0
CCN(C)C(O)=C=C=O  18.4
CCN(C)C(=O)C#CO  34.0